Calculated reactions (gas phase, no zero-point energy; relative to separate molecules; closed-shell steps only; from a machine-learned potential, ±0.6 kcal/mol)

Reactions of CBC.N=COC(F)(F)F
- CB(C)NCOC(F)(F)F: activation energy 9.9 kcal/mol
- CBNC(C)OC(F)(F)F: activation energy 23.4 kcal/mol
- CB(C)N=COC(F)(F)F.[H][H]: activation energy 26.8 kcal/mol
- C.CBC(=N)OC(F)(F)F: activation energy 34.0 kcal/mol
- CBC(NC)OC(F)(F)F: activation energy 48.4 kcal/mol


Reactions of CBC.N#CC=N
- CB(C)N=C=CN: activation energy 41.4 kcal/mol


Reactions of CCO.N=CC(F)(F)F
- CCOC(N)C(F)(F)F: activation energy 43.1 kcal/mol
- CCNC(O)C(F)(F)F: activation energy 71.0 kcal/mol


Reactions of CCO.N=Cc1ccc(N)cc1
- CCOC(N)c1ccc(N)cc1: activation energy 41.0 kcal/mol
- CCOC1CC(N)=CC=C1C=N: activation energy 63.8 kcal/mol
- CCOC1CC(C=N)=CC=C1N: activation energy 69.4 kcal/mol
- N=CC1=CCC(N)=CC1CCO: activation energy 78.9 kcal/mol
- CCO[C@@H]1C=C(C=N)C=C[C@H]1N: activation energy 79.3 kcal/mol


Reactions of CCO.N=CCN
- CCOC(N)CN: activation energy 37.9 kcal/mol
- CCOCC=N.N: activation energy 78.0 kcal/mol
- CC/N=C/CN.O: activation energy 79.0 kcal/mol
- CCOC=N.CN: activation energy 84.8 kcal/mol


Reactions of CC(=O)OC=N.CCO
- CC(=O)OC(N)CCO: activation energy 91.5 kcal/mol


Reactions of CCO.N=CC1CO1
- CCO[C@@H](N)[C@@H]1CO1: activation energy 41.3 kcal/mol
- CCOCC(O)C=N: activation energy 49.1 kcal/mol


Reactions of CCO.N#CC=N
- CCOC(N)C#N: activation energy 41.7 kcal/mol
- CCOC(=N)C=N: activation energy 48.6 kcal/mol
- CCOC=N.[C-]#[NH+]: activation energy 57.8 kcal/mol
- CCNC(O)C#N: activation energy 72.3 kcal/mol